Lowest calculated barriers found (gas phase, electronic energies; ±4 kJ/mol)

reaction, reaction energy, barrier (kJ/mol)
NC(=O)C(=C=O)COc1ccccc1 -> N=C(O)C(=C=O)COc1ccccc1 | 54 | 196
NC(=O)C(=C=O)COc1ccccc1 -> NC(=O)[C@@]12COC3=C[C@@H]1C=C[C@H]3C2=O | 273 | 330